Lowest calculated barriers found (gas phase, electronic energies; reactants and products apart)

reaction, reaction energy, barrier (kcal/mol)
C=C(S)NN.ClCC1=NN1>>N/N=C(\S)CC1(CCl)NN1,-53.0 ± 0.7,4.9 ± 0.8
C=C(S)NN.ClCC1=NN1>>CC(S)(NN)N1N=C1CCl,-23.3 ± 0.7,17.0 ± 0.8
C=C(S)NN.ClCC1=NN1>>C=C(NN)S/N=C(\N)CCl,-71.8 ± 0.7,20.4 ± 2.1
C=C(S)NN.ClCC1=NN1>>CC(=S)NN.Cl/C=C1/[N-][NH2+]1,-1.6 ± 0.7,23.4 ± 0.7
C=C(S)NN.ClCC1=NN1>>N/N=C(\S)CN1NC1CCl,-45.8 ± 0.7,27.7 ± 0.7